Calculated reactions (gas phase, no zero-point energy; products apart; ±0.7 kcal/mol)

CC(Cl)(OC[CH:3]=[S:4])C(=[CH2:1])[CH3:2] → CC1(Cl)OC[CH2:3][S:4][CH2:1]C1=[CH2:2] (rearrangement): broken C2–H5; formed C1–S4, C3–H5; ΔE -18.3 kcal/mol   barrier 33.6 kcal/mol

C=C(C)[C:1](OCC=S)([CH3:2])[Cl:3] → C=C(C)[C:1](OCC=S)=[CH2:2].[ClH:3] (loss of hydrogen chloride): broken C1–Cl3, C2–H4; formed Cl3–H4; ΔE 15.4 kcal/mol   barrier 37.0 kcal/mol

C=C(C)C(C)(Cl)O[CH2:1]C=[S:2] → C=C(C)C(C)(Cl)O/[CH:1]=C/[SH:2] ([1,3] hydrogen shift): broken C1–H3; formed S2–H3; ΔE -1.3 kcal/mol   barrier 56.1 kcal/mol